Calculated start, saddle point and product (gas phase, no zero-point energy; ±0.016 eV)

CS/C(=C\N)SC(C)=O → C=C=O.CSC(=S)CN (loss of ketene)

Start (Å)
C 0.405 -2.745 0.366
S 0.408 -1.111 1.135
C -0.459 -0.188 -0.091
C -1.623 0.424 0.221
N -2.217 0.414 1.453
S 0.171 -0.069 -1.728
C 1.465 1.174 -1.647
C 1.686 1.896 -0.348
O 2.098 1.378 -2.651
H 0.847 -2.682 -0.626
H -0.606 -3.137 0.304
H 1.014 -3.391 0.994
H -2.122 1.019 -0.533
H -3.204 0.587 1.490
H -1.862 -0.265 2.108
H 0.762 2.366 -0.012
H 1.992 1.188 0.420
H 2.457 2.644 -0.503

Saddle point (Å), 2.71 eV above the start
C 0.368 -2.951 0.262
S -0.383 -1.604 1.179
C -0.761 -0.444 -0.081
C -1.124 0.851 0.366
N -1.299 1.210 1.737
S -0.354 -0.649 -1.691
C 1.545 1.115 -1.764
C 1.288 1.806 -0.602
O 2.034 0.816 -2.769
H 1.268 -2.616 -0.243
H -0.332 -3.344 -0.469
H 0.607 -3.710 1.003
H -1.735 1.423 -0.323
H -2.271 1.213 2.011
H -0.792 0.599 2.363
H 0.075 1.356 -0.057
H 1.983 1.571 0.196
H 1.095 2.859 -0.768

Product (Å), 1.22 eV from the start
C -0.032 -3.025 0.181
S -0.614 -1.603 1.101
C -0.823 -0.428 -0.154
C -1.277 0.931 0.368
N -1.606 1.064 1.770
S -0.548 -0.680 -1.740
C 2.388 1.363 -1.728
C 2.271 2.102 -0.649
O 2.501 0.712 -2.681
H 0.911 -2.794 -0.304
H -0.763 -3.305 -0.572
H 0.095 -3.823 0.909
H -2.137 1.225 -0.232
H -2.350 0.440 2.045
H -0.810 0.880 2.363
H -0.475 1.628 0.125
H 2.745 1.777 0.260
H 1.738 3.036 -0.709

Bond lengths, start to saddle to product (Å; atoms in order): S6-C7 1.80, 2.59, 3.58; C8-H16 1.09, 1.40, 2.89; C4-H16 3.08, 1.37, 1.09


C=C1CCC(O)(CO)O1 → CC(=O)CCC(=O)CO

Start (Å)
C -1.215 2.237 -0.881
C -0.706 1.208 -0.211
C -1.347 0.347 0.840
C -0.534 -0.939 0.719
C 0.844 -0.424 0.316
O 1.678 -0.134 1.399
C 1.645 -1.343 -0.587
O 0.951 -1.624 -1.781
O 0.575 0.764 -0.439
H -0.628 2.768 -1.615
H -2.226 2.554 -0.684
H -1.220 0.805 1.824
H -2.411 0.217 0.669
H -0.919 -1.556 -0.091
H -0.480 -1.530 1.628
H 1.205 0.426 2.019
H 2.610 -0.869 -0.775
H 1.814 -2.289 -0.078
H 0.796 -0.781 -2.215

Saddle point (Å), 1.65 eV above the start
C -0.304 2.328 0.217
C -0.710 1.146 -0.388
C -1.617 0.191 0.350
C -0.654 -0.997 0.642
C 0.747 -0.548 0.294
O 1.282 0.367 1.006
C 1.653 -1.391 -0.556
O 0.973 -2.014 -1.612
O 0.012 0.557 -1.260
H 0.403 2.954 -0.311
H -0.944 2.796 0.953
H -2.036 0.626 1.253
H -2.428 -0.137 -0.297
H -0.907 -1.871 0.049
H -0.669 -1.261 1.698
H 0.593 1.327 0.903
H 2.470 -0.751 -0.892
H 2.069 -2.180 0.073
H 0.502 -1.305 -2.065

Product (Å), -0.39 eV from the start
C -1.029 2.594 -0.437
C -0.580 1.161 -0.433
C -1.054 0.301 0.715
C -0.497 -1.111 0.649
C 1.016 -1.076 0.756
O 1.555 -0.491 1.671
C 1.851 -1.796 -0.290
O 1.211 -1.966 -1.529
O 0.149 0.721 -1.300
H -0.783 3.062 -1.385
H -2.099 2.665 -0.242
H -0.748 0.789 1.643
H -2.147 0.301 0.709
H -0.803 -1.616 -0.263
H -0.863 -1.685 1.502
H -0.518 3.120 0.370
H 2.793 -1.250 -0.372
H 2.075 -2.792 0.095
H 0.905 -1.094 -1.803

Bond lengths, start to saddle to product (Å; atoms in order): C5-O9 1.43, 2.04, 2.87; O6-H16 0.96, 1.19, 4.36; C1-H16 4.19, 1.51, 1.09


CC/C(O)=C/C(C)=O → CCC(=O)/C=C(/C)O ([1,5] hydrogen shift)

Start (Å)
C -2.252 0.800 -1.768
C -1.684 0.642 -0.384
O -2.362 1.003 0.589
C -0.358 0.094 -0.228
C 0.192 -0.042 1.012
O -0.457 0.317 2.109
C 1.549 -0.597 1.301
C 2.378 -0.984 0.089
H -1.674 0.263 -2.515
H -3.283 0.453 -1.772
H -2.258 1.860 -2.020
H 0.199 -0.211 -1.098
H -1.338 0.665 1.801
H 1.403 -1.457 1.958
H 2.070 0.149 1.902
H 1.894 -1.765 -0.496
H 3.346 -1.362 0.412
H 2.554 -0.129 -0.561

Saddle point (Å), 0.14 eV above the start
C -2.270 0.813 -1.718
C -1.613 0.613 -0.392
O -2.269 0.978 0.645
C -0.330 0.069 -0.265
C 0.200 -0.048 1.026
O -0.487 0.327 2.038
C 1.563 -0.603 1.318
C 2.398 -0.988 0.109
H -1.733 0.302 -2.512
H -3.296 0.456 -1.670
H -2.301 1.880 -1.938
H 0.223 -0.239 -1.135
H -1.505 0.721 1.523
H 1.413 -1.462 1.975
H 2.076 0.145 1.924
H 1.915 -1.767 -0.478
H 3.367 -1.365 0.428
H 2.572 -0.131 -0.542

Product (Å), 0.03 eV from the start
C -2.226 0.807 -1.710
C -1.584 0.615 -0.380
O -2.321 1.032 0.633
C -0.344 0.075 -0.207
C 0.218 -0.051 1.113
O -0.415 0.310 2.121
C 1.600 -0.630 1.317
C 2.379 -0.996 0.065
H -1.658 0.313 -2.492
H -3.240 0.416 -1.688
H -2.287 1.872 -1.930
H 0.209 -0.245 -1.075
H -1.774 0.857 1.450
H 1.470 -1.501 1.961
H 2.144 0.102 1.916
H 1.868 -1.763 -0.514
H 3.362 -1.382 0.331
H 2.526 -0.130 -0.579

Bond lengths, start to saddle to product (Å; atoms in order): O6-H13 1.00, 1.21, 1.61; O3-H13 1.62, 1.19, 1.00